Computed reactions and their energies (gas phase, electronic energies; ±3 kJ/mol)

Reactant: C#CC(C)(C)/C=N/C=C
Product: C#CC(C)(C)C1CC=N1
Reaction energy: 25 kJ/mol

Reactant: C#CC(C)(C)/C=N/C=C
Product: C=C=NC1C(=C)C1(C)C
Reaction energy: 48 kJ/mol

Reactant: C#CC(C)(C)/C=N/C=C
Product: C#CC/C=N/C=C(C)C
Reaction energy: -14 kJ/mol